Computed activation energies (electronic energies, gas phase; machine-learned potential, ±1.8 kJ/mol)

CNC(=S)C=O
- C/N=C1\SC1O: barrier 161 kJ/mol
- C/N=C(/S)C=O: barrier 197 kJ/mol
- CN[C]S.[C-]#[O+]: barrier 247 kJ/mol
- CSC(=N)C=O: barrier 304 kJ/mol
- OC1CNC1=S: barrier 410 kJ/mol